Computed reactions and barriers (gas phase, electronic energies; relative to separate molecules; products apart, ions in contact; from a machine-learned potential)

C[C:1](C1CP1)=[S:2].OC1(F)C(=[CH2:3])[NH:4]1 → C[C@:1]([C@H]1CP1)([SH:2])[CH2:3]C1=[N:4][C@]1(O)F (addition): broken N4–H5; formed C1–C3, S2–H5; energy change -113 ± 4 kJ/mol, barrier 72 ± 4 kJ/mol

C[C:1](C1CP1)=[S:2].OC1(F)C(=[CH2:3])[NH:4]1 → C[C@@:1]([C@H]1CP1)([SH:2])[CH2:3]C1=[N:4][C@]1(O)F (addition): broken N4–H5; formed C1–C3, S2–H5; energy change -111 ± 4 kJ/mol, barrier 74 ± 4 kJ/mol

C=C1N[C:2]1([OH:3])[F:4].CC(=S)C1C[PH:1]1 → C=C1N[C:2]1=[O:3].CC(=S)C1C[PH2:1]1[F:4] (exchange): broken C2–F4, O3–H5; formed P1–F4, P1–H5; energy change 8 ± 4 kJ/mol, barrier 167 ± 4 kJ/mol

---

C1C[C@@H:3]([F:4])[S:5][C@H:2]1[NH2:1] → C(C[CH:3]=[S:5])[CH:2]=[NH:1].[FH:4] (loss of hydrogen fluoride): broken N1–H6, C2–S5, C3–F4; formed F4–H6; energy change 123 ± 2 kJ/mol, barrier 163 ± 2 kJ/mol

F[C@@H]1CC[C@H:2]([NH2:1])[S:3]1 → FC(CC[CH:2]=[NH:1])[SH:3] (rearrangement): broken N1–H4, C2–S3; formed S3–H4; energy change 74 ± 2 kJ/mol, barrier 208 ± 2 kJ/mol

N[C@H:1]1[CH2:2]C[C@@H](F)[S:3]1 → N/[CH:1]=[CH:2]/CC(F)[SH:3] (rearrangement): broken C1–S3, C2–H4; formed S3–H4; energy change 72 ± 2 kJ/mol, barrier 237 ± 2 kJ/mol

F[C@@H]1C[CH2:3][C@H:2]([NH2:1])S1 → FC1C[CH:3]=[CH:2]S1.[NH3:1] (loss of ammonia): broken N1–C2, C3–H4; formed N1–H4; energy change 70 ± 2 kJ/mol, barrier 312 ± 2 kJ/mol

N[C@H]1C[CH2:1][C@@H:2]([F:3])S1 → N[C@H]1C[C@@H:1]([F:3])[CH2:2]S1 (rearrangement): broken C1–H4, C2–F3; formed C1–F3, C2–H4; energy change 9 ± 2 kJ/mol, barrier 322 ± 2 kJ/mol

N[C@H]1C[CH2:1][C@@H:2](F)[S:3]1 → NC(C/[CH:1]=[CH:2]/F)[SH:3] (rearrangement): broken C1–H4, C2–S3; formed S3–H4; energy change 92 ± 2 kJ/mol, barrier 337 ± 9 kJ/mol

---

OC[O:3][CH:2]1CP(Cl)/C1=C(\Cl)[NH2:1] → ClC(C1=[CH:2]CP1Cl)=[NH:1].OC[OH:3] (fragmentation): broken N1–H4, C2–O3; formed O3–H4; energy change 52 ± 3 kJ/mol, barrier 153 ± 3 kJ/mol

OCOC1CP(Cl)/C1=[C:2](/[NH2:1])[Cl:3] → OCOC1CP(Cl)C1=[C:2]=[NH:1].[ClH:3] (loss of hydrogen chloride): broken N1–H4, C2–Cl3; formed Cl3–H4; energy change 106 ± 3 kJ/mol, barrier 189 ± 3 kJ/mol

N/C(Cl)=C1\C([O:1][CH2:2][OH:3])CP1Cl → N/C(Cl)=C1\C([OH:1])CP1Cl.[CH2:2]=[O:3] (loss of formaldehyde): broken O1–C2, O3–H4; formed O1–H4; energy change 70 ± 3 kJ/mol, barrier 216 ± 3 kJ/mol

---

C=C1CN/C1=C(\C)[O:1][OH:2] → C=C1C[NH+]=C1C(C)=[O:1].[OH-:2] (dissociation): broken O1–O2; energy change 9 ± 9 kJ/mol, barrier 15 ± 3 kJ/mol

C/C(O[OH:2])=C1\NCC1=[CH2:1] → C/C(=[O+]/[O-:2])C1=C([CH3:1])CN1 ([1,6] hydrogen shift): broken O2–H3; formed C1–H3; energy change 68 ± 3 kJ/mol, barrier 148 ± 3 kJ/mol